Calculated reactions, lowest barriers found (electronic energies, gas phase; relative to separate molecules; machine-learned potential)

From BC.O=C1C=C(S)C(=O)O1
→ CBOC1OC(=O)C=C1S: ΔE -189 ± 3 kJ/mol, barrier 30 ± 3 kJ/mol
→ CBC1(S)CC(=O)OC1=O: ΔE -111 ± 3 kJ/mol, barrier 32 ± 3 kJ/mol
→ CBOC(=O)/C=C(/S)C=O: ΔE -136 ± 3 kJ/mol, barrier 62 ± 3 kJ/mol
→ CBOC(=O)C(S)C=C=O: ΔE -126 ± 3 kJ/mol, barrier 90 ± 3 kJ/mol
→ CBOC1=C(S)CC(=O)O1: ΔE -166 ± 3 kJ/mol, barrier 222 ± 3 kJ/mol
From BC.CC1=CC(=O)OC1=O
→ CB[C@@H]1C(=O)OC(=O)[C@H]1C: ΔE -129 ± 3 kJ/mol, barrier 0 ± 3 kJ/mol
→ CBOC(=O)/C(C)=C\C=O: ΔE -132 ± 3 kJ/mol, barrier 57 ± 3 kJ/mol
From BC.O=C1C=C(CF)C(=O)O1
→ CBC1(CF)CC(=O)OC1=O: ΔE -139 ± 3 kJ/mol, barrier 6 ± 3 kJ/mol
→ BOC1(C)C=C(CF)C(=O)O1: ΔE -161 ± 3 kJ/mol, barrier 85 ± 3 kJ/mol
→ CBOC1=CC(CF)C(=O)O1: ΔE -173 ± 3 kJ/mol, barrier 210 ± 4 kJ/mol
→ CBOC1=C(CF)CC(=O)O1: ΔE -181 ± 3 kJ/mol, barrier 215 ± 4 kJ/mol
From BC.CSC1=CC(=O)OC1=O
→ CBOC(=O)/C=C(\C=O)SC: ΔE -137 ± 3 kJ/mol, barrier 50 ± 3 kJ/mol
→ CBOC1=C(SC)CC(=O)O1: ΔE -169 ± 3 kJ/mol, barrier 208 ± 4 kJ/mol
→ BCC1(O)OC(=O)C=C1SC: ΔE -37 ± 3 kJ/mol, barrier 271 ± 9 kJ/mol
→ CBC1C(=O)OC(O)=C1SC: ΔE -53 ± 3 kJ/mol, barrier 292 ± 3 kJ/mol
From BC.CC(=O)OC1=CC(=O)OC1=O
→ CBOC(=O)/C(=C\C=O)OC(C)=O: ΔE -146 ± 4 kJ/mol, barrier 65 ± 4 kJ/mol
→ CBOC1=CC(OC(C)=O)C(=O)O1: ΔE -170 ± 4 kJ/mol, barrier 211 ± 4 kJ/mol
→ CBOC1=C(OC(C)=O)CC(=O)O1: ΔE -163 ± 4 kJ/mol, barrier 222 ± 4 kJ/mol
→ CBC1C(=O)OC(O)=C1OC(C)=O: ΔE -55 ± 4 kJ/mol, barrier 322 ± 4 kJ/mol
From BC.O=C1C=C(CO)C(=O)O1
→ CBC1(CO)CC(=O)OC1=O: ΔE -135 ± 3 kJ/mol, barrier 6 ± 3 kJ/mol
→ CBOC(=O)/C(=C\C=O)CO: ΔE -138 ± 3 kJ/mol, barrier 55 ± 3 kJ/mol
→ CBOC(=O)/C=C(\C=O)CO: ΔE -141 ± 3 kJ/mol, barrier 58 ± 3 kJ/mol
→ BOC(=O)/C(=C\C(C)=O)CO: ΔE -106 ± 3 kJ/mol, barrier 140 ± 3 kJ/mol
→ CBOC1=C(CO)CC(=O)O1: ΔE -174 ± 3 kJ/mol, barrier 215 ± 4 kJ/mol
From BC.O=C1C=C([N+](=O)[O-])C(=O)O1
→ CBC1([N+](=O)[O-])CC(=O)OC1=O: ΔE -184 ± 4 kJ/mol, barrier 7 ± 4 kJ/mol
→ CBOC1=C([N+](=O)[O-])CC(=O)O1: ΔE -221 ± 4 kJ/mol, barrier 176 ± 4 kJ/mol
From BC.O=C1C=C(O)C(=O)O1
→ CBOC(=O)/C=C(/O)C=O: ΔE -129 ± 3 kJ/mol, barrier 70 ± 3 kJ/mol
→ CBOC(=O)/C(O)=C\C=O: ΔE -140 ± 3 kJ/mol, barrier 79 ± 3 kJ/mol
→ CBOC1=CC(O)C(=O)O1: ΔE -131 ± 3 kJ/mol, barrier 238 ± 3 kJ/mol
→ CBOC1=C(O)CC(=O)O1: ΔE -135 ± 3 kJ/mol, barrier 241 ± 3 kJ/mol